Calculated reactions, lowest barriers found (electronic energies, gas phase; products apart, ions in contact; from a machine-learned potential, ±2 kJ/mol)

**CCCC(N)C#CF**

| product | barrier (kJ/mol) | reaction energy (kJ/mol) |
|---|---|---|
| CCC/C(N)=C/[C]F | 226 | -4 |
| NC1=CC(F)CCC1 | 270 | -253 |
| C#CF.CCCC=N | 284 | 85 |
| CC/C=C/C#CF.N | 316 | 50 |

---

**FC1CN(N(F)Cl)N1Cl**

| product | barrier (kJ/mol) | reaction energy (kJ/mol) |
|---|---|---|
| FC1C[N+](N(F)Cl)=N1.[Cl-] | 144 | 103 |